Calculated reactions, lowest barriers found (gas phase, no zero-point energy; reactants and products apart; closed-shell steps only)

{"reactant": "CC#Cc1ccc(C(N)=O)[nH]1", "reactions_kj_mol": [{"product": "CC#Cc1ccc(C(=N)O)[nH]1", "barrier": 205, "reaction_energy": 61, "error": 3, "type": "[1,3] hydrogen shift"}]}

* * *

{"reactant": "C=C(Cl)NO.[O-]C12[N+]#S1=C2Br", "reactions_kj_mol": [{"product": "[O-]C12N3[S+]1C2(Br)CC3(Cl)NO", "barrier": -14, "reaction_energy": -239, "error": 3, "type": "[3+2] cycloaddition"}, {"product": "O=C1NSC1(Br)C/C(Cl)=N/O", "barrier": -5, "reaction_energy": -324, "error": 3}, {"product": "[O-]C12N3CC(Cl)(NO)C1(Br)[S+]32", "barrier": 29, "reaction_energy": -221, "error": 3, "type": "[3+2] cycloaddition"}]}

* * *

{"reactant": "NC(N)C#CCCBr", "reactions_kj_mol": [{"product": "C#CCCBr.N=CN", "barrier": 226, "reaction_energy": 43, "error": 2}, {"product": "NC1[C-]=C(CCBr)[NH2+]1", "barrier": 233, "reaction_energy": 209, "error": 2, "type": "ring closure (ring of 4)"}, {"product": "N.N=CC#CCCBr", "barrier": 240, "reaction_energy": 49, "error": 2, "type": "loss of ammonia"}, {"product": "NC([NH3+])C#C[CH-]CBr", "barrier": 240, "reaction_energy": 204, "error": 2, "type": "[1,5] hydrogen shift"}, {"product": "Br.C=CC#CC(N)N", "barrier": 249, "reaction_energy": 81, "error": 3, "type": "loss of hydrogen bromide"}, {"product": "NC(N)C(Br)=C1CC1", "barrier": 271, "reaction_energy": 13, "error": 2}, {"product": "NC1N/C1=C/CCBr", "barrier": 375, "reaction_energy": 25, "error": 9}]}

* * *

{"reactant": "CC#Cc1ccc(S(C)(=O)=O)[nH]1", "reactions_kj_mol": [{"product": "C=S(=O)(O)c1ccc(C#CC)[nH]1", "barrier": 269, "reaction_energy": 199, "error": 4, "type": "[1,3] hydrogen shift"}]}